Calculated reaction energies (electronic energies, gas phase; ±2 kJ/mol)

reaction, reaction energy (kJ/mol)
CC/C(=C/C=N)NC >> CCC(/C=C\N)=N\C  1
CC/C(=C/C=N)NC >> CC/C(CC=N)=N\C  36
CC/C(=C/C=N)NC >> CCC(=N)/C=C\NC  -5
CC/C(=C/C=N)NC >> CCC(=C=CN)NC  108